Calculated relative energies of isomers, kcal/mol (gas phase, no zero-point energy; best shapes found)

isomer,energy
C=C(C)/C(N)=C/N,0.0
C[C@H]1C[C@H](N)C1=N,7.1 ± 0.5
CC1=C(N)C(N)C1,9.1 ± 0.5
CC(C)=C([NH-])C=[NH2+],29.6 ± 2.1